Computed reactions, easiest found (gas phase, electronic energies; reactants and products apart; closed-shell steps only; machine-learned potential)

C#CN1COC1.Cc1cc(F)n[nH]1

| product | barrier (kcal/mol) | reaction energy (kcal/mol) | kind |
|---|---|---|---|
| C=C1NN=C(F)C1C(=C)N1COC1 | 40.4 ± 0.9 | -19.2 ± 0.9 | addition |
| C=C1NN=C(F)C1/C=C/N1COC1 | 41.0 ± 0.9 | -17.0 ± 0.9 | addition |
| CC1=NN=C(F)C1/C=C/N1COC1 | 48.6 ± 0.9 | -24.1 ± 0.9 | addition |

---

NCC1=CCCSC1O

| product | barrier (kcal/mol) | reaction energy (kcal/mol) | kind |
|---|---|---|---|
| NC/C(C=O)=C/CCS | 49.9 ± 0.6 | 10.1 ± 0.6 |  |
| C=C/C(=C\O)CN.C=S | 54.4 ± 0.7 | 44.7 ± 0.7 | retro-[4+2] cycloaddition |
| NC[C@]12CCCS[C@H]1O2 | 73.2 ± 0.7 | 10.1 ± 0.6 |  |
| O[C@H]1SCCC[C@@]12CN2 | 83.3 ± 0.6 | 8.4 ± 0.6 |  |
| NC/C=C/CCSC=O | 86.0 ± 0.6 | 6.6 ± 0.6 |  |

---

CC(P)(Cl)/C=N\S

| product | barrier (kcal/mol) | reaction energy (kcal/mol) | kind |
|---|---|---|---|
| CC1=[PH2]SN=C1.Cl | 34.5 ± 0.5 | 10.8 ± 0.5 | loss of hydrogen chloride |
| C/C(P)=C\N=S.Cl | 37.0 ± 0.6 | 26.7 ± 2.1 | loss of hydrogen chloride |
| C/C(P)=C/N=S.Cl | 39.4 ± 0.5 | 26.6 ± 2.1 | loss of hydrogen chloride |
| C=C(P)/C=N\S.Cl | 50.2 ± 0.5 | 16.2 ± 0.5 | loss of hydrogen chloride |

---

CC1(C)C=CS1

| product | barrier (kcal/mol) | reaction energy (kcal/mol) | kind |
|---|---|---|---|
| CC(C)=CC=S | 28.3 ± 0.4 | -6.3 ± 0.5 | ring opening |
| C=C1SC1(C)C | 103.3 ± 2.1 | 2.4 ± 0.4 |  |

---

C#CC(N)SNCN

| product | barrier (kcal/mol) | reaction energy (kcal/mol) | kind |
|---|---|---|---|
| NC=C=CSNCN | 37.1 ± 0.6 | -3.6 ± 0.6 | [1,3] shift of a group |
| C=C=CN.NCN=S | 39.4 ± 0.6 | 31.9 ± 2.1 |  |
| C#CC(N)=S.NCN | 50.7 ± 0.6 | -4.3 ± 0.6 |  |
| NCNSC1[C-]=C[NH2+]1 | 62.1 ± 0.6 | 58.0 ± 0.6 | ring closure (ring of 4) |
| C#CC(N)SN.C=N | 63.2 ± 0.6 | 19.7 ± 0.6 |  |
| C#CSC(N)NCN | 68.0 ± 0.6 | -5.9 ± 0.6 |  |

---

C/N=N/C(C#N)=C\OC

| product | barrier (kcal/mol) | reaction energy (kcal/mol) | kind |
|---|---|---|---|
| [CH2-]/[NH+]=N/C(C#N)=C\OC | 67.3 ± 0.6 | 16.3 ± 0.7 |  |
| C/N=N/C(=C=N)C1CO1 | 95.6 ± 0.6 | 30.1 ± 0.6 |  |

---

C=C(F)[C@H]1C[C@@H]1F

| product | barrier (kcal/mol) | reaction energy (kcal/mol) | kind |
|---|---|---|---|
| C=C(F)/C=C\CF | 63.8 ± 0.5 | -8.4 ± 0.5 |  |
| C=C(F)/C=C(\C)F | 64.3 ± 2.1 | -14.5 ± 0.5 |  |
| C=C(F)C1=CC1.F | 78.9 ± 0.5 | 32.9 ± 0.5 | loss of hydrogen fluoride |
| C=C(F)C1C=C1.F | 79.5 ± 0.5 | 35.7 ± 0.5 | loss of hydrogen fluoride |
| C=C=C1CC1F.F | 81.9 ± 0.5 | 36.7 ± 0.5 | loss of hydrogen fluoride |

---

CO/C=C(/N)C(C)F

| product | barrier (kcal/mol) | reaction energy (kcal/mol) | kind |
|---|---|---|---|
| C=C/C(N)=C\OC.F | 55.8 ± 0.6 | 12.9 ± 0.6 | loss of hydrogen fluoride |
| C/C=C(/N)C(F)OC | 56.7 ± 0.6 | -4.5 ± 0.6 | [1,3] shift of a group |
| COCC(=N)C(C)F | 64.5 ± 0.6 | -3.9 ± 0.6 | [1,3] hydrogen shift |
| C/C=C(/N)C=O.CF | 94.6 ± 0.6 | 2.8 ± 0.6 | loss of fluoromethane |

---

C[C@](O)(Cl)[C@@](C)(N)C#N

| product | barrier (kcal/mol) | reaction energy (kcal/mol) | kind |
|---|---|---|---|
| CC(=O)C(C)(N)C#N.Cl | 34.6 ± 0.7 | 11.5 ± 0.6 | loss of hydrogen chloride |
| C=C(O)C(C)(N)C#N.Cl | 43.6 ± 0.7 | 20.2 ± 0.6 | loss of hydrogen chloride |
| CC(=O)Cl.CC(N)=C=N | 51.4 ± 0.6 | 38.2 ± 0.6 |  |
| CC(=N)C(C)(O)Cl.[C-]#[NH+] | 54.3 ± 0.6 | 35.1 ± 0.6 |  |
| C[C@@](N)(Cl)[C@](C)(O)C#N | 64.1 ± 0.7 | 2.2 ± 0.6 |  |
| C=C(Cl)C(C)(N)C#N.O | 80.5 ± 0.6 | 22.4 ± 0.6 | loss of water |

---

CC1=CNOP(=N[S-])=[O+]1.PC1C=CC1

| product | barrier (kcal/mol) | reaction energy (kcal/mol) | kind |
|---|---|---|---|
| C[C@]1([C@@H]2C[C@@H](P)C2)C=NOP(=N[S-])=[O+]1 | 29.5 ± 2.2 | -35.3 ± 2.2 | addition |
| C[C@]1([C@@H]2C=C(P)C2)CNOP(=N[S-])=[O+]1 | 41.1 ± 2.2 | -24.1 ± 2.2 | addition |

---

C#CN(C#CC#N)CO

| product | barrier (kcal/mol) | reaction energy (kcal/mol) | kind |
|---|---|---|---|
| C=C=NC#CC#N.C=O | 35.7 ± 0.6 | 3.4 ± 0.6 | loss of formaldehyde |
| C#CN=C=CC#N.C=O | 38.4 ± 0.6 | 6.8 ± 0.7 | loss of formaldehyde |
| C#CNC#CC#N.C=O | 54.6 ± 0.6 | 18.6 ± 0.6 | loss of formaldehyde |
| N#CC1=C=[N+](CO)[C-]=C1 | 63.9 ± 2.1 | 20.4 ± 2.1 | ring closure (ring of 5) |
| OCN1C2=C=C=NC=C21 | 80.7 ± 0.7 | 68.7 ± 0.6 |  |

---

N/C=N\C1=C(SN=O)S1

| product | barrier (kcal/mol) | reaction energy (kcal/mol) | kind |
|---|---|---|---|
| N=C/N=C1/SC1SN=O | 26.7 ± 0.6 | -7.1 ± 0.6 | [1,5] hydrogen shift |